Computed reactions, easiest found (gas phase, electronic energies; products apart; closed-shell steps only)

**CC1(C(N)OO)CNC1**
- CC1(C(N)[OH+][O-])CNC1: Ea = 205 ± 3 kJ/mol, ΔE 163 ± 3 kJ/mol  ([1,2] hydrogen shift)
- CC1(C=N)CNC1.OO: Ea = 233 ± 3 kJ/mol, ΔE 83 ± 3 kJ/mol
- CN1C[C@@]1(C)[C@@H](N)OO: Ea = 441 ± 9 kJ/mol, ΔE 18 ± 3 kJ/mol